Easiest computed reactions found for O=C=CCc1ccccc1, by partner (gas phase, no zero-point energy; relative to separate molecules; from a machine-learned potential, ±0.7 kcal/mol)

barrier and reaction energy in kcal/mol
formic acid → O=COC(=O)CCc1ccccc1   14   -26
formonitrile oxide → C1=NO/C(=C/Cc2ccccc2)O1   19   -38
hydrogen fluoride → O=C(F)CCc1ccccc1   30   -33
hydrogen sulfide → O=C(S)CCc1ccccc1   33   -32
ethanol → CCOC(=O)CCc1ccccc1   36   -43
hydrogen peroxide → O=C(CCc1ccccc1)OO   36   -43